[R]C(C)N=O ([1,3] hydrogen shift): computed barriers against R (electronic energies, gas phase; closed-shell steps only; lowest routes found; machine-learned potential, ±0.5 kcal/mol)

R = carboxymethyl: CC(CC(=O)O)N=O → C/C(CC(=O)O)=N/O

barrier, kcal/mol
CC(N=O)S(C)=O → C/C(=N/O)S(C)=O: 42
CC(N=O)B(O)O → C/C(=N/O)B(O)O: 50
CC(C=O)N=O → C/C(C=O)=N/O: 51
CC(N=O)[Si](C)(C)C → C/C(=N/O)[Si](C)(C)C: 52
CC(N=O)S(C)(=O)=O → C/C(=N/O)S(C)(=O)=O: 53
CC([SiH3])N=O → C/C([SiH3])=N/O: 53
CC(=O)C(C)N=O → CC(=O)/C(C)=N\O: 55
CC(N=O)P(C)C → C/C(=N/O)P(C)C: 58
CC(N=O)C(=O)O → C/C(=N/O)C(=O)O: 58
COC(=O)C(C)N=O → COC(=O)/C(C)=N\O: 59
C[C@@H](N=O)[C@@H]1CO1 → C/C(=N/O)C1CO1: 63
CC(CO)N=O → C/C(CO)=N/O: 63
CC(S)N=O → C/C(S)=N/O: 63
CC(CCl)N=O → C/C(CCl)=N/O: 64
C=CC(C)N=O → C=C/C(C)=N\O: 64
CC(N=O)c1ccncc1 → C/C(=N/O)c1ccncc1: 65
CC(Cc1ccccc1)N=O → C/C(Cc1ccccc1)=N/O: 65
CC(N=O)C1CCC1 → C/C(=N/O)C1CCC1: 66
CC(C)N=O → CC(C)=NO: 66
Cc1ccc(C(C)N=O)cc1 → C/C(=N/O)c1ccc(C)cc1: 66
CC(N=O)c1ccc(F)cc1 → C/C(=N/O)c1ccc(F)cc1: 66
CC(CC(=O)O)N=O → C/C(CC(=O)O)=N/O: 67